Calculated start, saddle point and product (gas phase, electronic energies; machine-learned potential, ±3 kJ/mol)

CC(=S)C(=C=N)C(N)N=N → C/C([S-])=C1\C(=N)[NH+]=NC1N (ring closure (ring of 5))

18
reactant, positions in Å
C -1.55 0.80 -1.92
C -0.44 1.10 -0.94
S 0.12 2.62 -0.72
C 0.12 -0.03 -0.22
C -0.33 -1.25 -0.48
N -0.81 -2.36 -0.62
C 1.23 0.14 0.78
N 1.85 -1.13 1.10
N 0.82 0.79 2.06
N -0.41 0.80 2.24
H -2.34 0.24 -1.43
H -1.17 0.19 -2.74
H -1.94 1.73 -2.32
H -0.42 -2.97 -1.32
H 1.98 0.80 0.36
H 1.21 -1.70 1.65
H 2.67 -0.97 1.67
H -0.56 1.22 3.16

18
transition state, 51 kJ/mol above the reactant
C -1.15 0.46 -2.21
C -0.06 0.87 -1.26
S 0.98 2.09 -1.65
C 0.04 0.16 -0.01
C -0.93 -0.72 0.37
N -1.92 -1.46 0.24
C 1.09 0.50 0.99
N 2.34 -0.15 0.77
N 0.58 0.11 2.35
N -0.46 -0.52 2.23
H -2.12 0.44 -1.70
H -0.96 -0.54 -2.59
H -1.19 1.16 -3.04
H -1.94 -2.05 -0.58
H 1.26 1.58 1.01
H 2.25 -1.16 0.80
H 3.04 0.13 1.45
H -0.84 -0.89 3.11

18
product, -6 kJ/mol relative to the reactant
C -1.09 0.25 -2.20
C -0.01 0.75 -1.28
S 1.06 1.91 -1.78
C 0.03 0.22 0.02
C -0.91 -0.63 0.65
N -1.97 -1.35 0.49
C 1.07 0.60 1.03
N 2.38 0.08 0.77
N 0.60 -0.01 2.32
N -0.42 -0.65 2.02
H -2.08 0.46 -1.78
H -1.01 -0.84 -2.33
H -1.01 0.73 -3.17
H -2.28 -1.35 -0.47
H 1.14 1.67 1.19
H 2.36 -0.92 0.60
H 3.05 0.31 1.49
H -0.91 -1.21 2.72

Bond lengths, start to saddle to product (Å; atoms in order): C5–N10 3.41, 1.93, 1.46